Isomers, calculated energies in eV (gas phase, electronic energies; best shapes found; ±0.016 eV)

isomer,energy
CC(=O)C(C)COC=O,0.00
C/C(O)=C(\C)COC=O,0.28
C/C(O)=C(/C)COC=O,0.44
C=C(O)C(C)COC=O,0.50
CC1=C(C)OC(O)OC1,0.57
CC(CO)C(=O)CC=O,0.59